Calculated reactions, lowest barriers found (electronic energies, gas phase; products apart)

C[C@H]([BH2-]/[S+]=C/[C@@H]1CNO1)/C=N/N

| product | reaction energy (eV) | barrier (eV) | kind |
|---|---|---|---|
| C=N.CC([BH2-]/[S+]=C/C=O)/C=N/N | -0.89 ± 0.04 | 1.62 ± 0.09 | retro-[2+2] cycloaddition |
| CC([BH2-][S+]=C=CCNO)/C=N/N | -0.43 ± 0.04 | 2.42 ± 0.04 |  |
| CC([BH2-]S/C=C1\C[NH2+]O1)/C=N/N | 0.60 ± 0.04 | 2.93 ± 0.04 | hydrogen shift |

CC1N=CNCO1

| product | reaction energy (eV) | barrier (eV) | kind |
|---|---|---|---|
| C/C=N/C=N.C=O | 1.34 ± 0.02 | 1.70 ± 0.02 | retro-[4+2] cycloaddition |
| C=N/C=N\C(C)O | 0.72 ± 0.02 | 2.80 ± 0.02 |  |
| C.C1=NC=NCO1 | 0.67 ± 0.02 | 3.48 ± 0.02 | loss of methane |